Calculated relative energies of isomers, kcal/mol (gas phase, electronic energies; best shapes found; machine-learned potential, ±0.5 kcal/mol)

NCC#C/C=N\N < N=NC=C=CCN < NC=C=C=CNN
0.0, 7.4, 14.2